Computed reactions, easiest found (electronic energies, gas phase; relative to separate molecules)

CBC.CC(=O)c1ccccc1

| product | barrier (kJ/mol) | reaction energy (kJ/mol) |
|---|---|---|
| CB(C)OC(C)c1ccccc1 | 13 ± 4 | -208 ± 4 |
| CB(C)C1C=C(C(C)=O)C=CC1 | 89 ± 4 | 4 ± 4 |
| CB(C)C1C=CCC(C(C)=O)=C1 | 167 ± 4 | -4 ± 4 |
| CC1=[O+][B-](C)(C)C2C=CCC=C12 | 171 ± 4 | -35 ± 4 |
| CB(C)C1(C(C)=O)C=CCC=C1 | 178 ± 4 | 14 ± 4 |
| CB(C)[C@H]1C=C[C@H](C(C)=O)C=C1 | 188 ± 4 | 26 ± 4 |

CC(=O)C1OO1.CC1(C)NC1S

| product | barrier (kJ/mol) | reaction energy (kJ/mol) |
|---|---|---|
| CC1(C)N[C@@H]1S[C@](C)(O)C1OO1 | 153 ± 4 | -66 ± 4 |

C=Cc1ccccc1.O=CO

| product | barrier (kJ/mol) | reaction energy (kJ/mol) |
|---|---|---|
| CC(OC=O)c1ccccc1 | 142 ± 2 | -65 ± 2 |
| C=CC1(OC=O)C=CC=CC1 | 216 ± 2 | 99 ± 2 |
| C=CC1=CC=CCC1OC=O | 248 ± 2 | 67 ± 2 |
| C=C=C1C=CC=CC1C(O)O | 276 ± 2 | 170 ± 2 |